Addition, calculated (electronic energies, gas phase; relative to separate molecules; closed-shell steps only)

barrier in kcal/mol
C=C(P)CO.O=C1CNC1=S → O=C1CNC1(S)CC(=P)CO: 21.3 ± 0.8
Br.C=C/C=C/CC → CC/C=C/C(C)Br: 26.4 ± 0.6
C=C/C=C/CC(C)=O.C=P → C=PC(/C=C\C)CC(C)=O: 27.2 ± 2.1
C/C=C/CN.O=CO → CCC(CN)OC=O: 34.9 ± 0.6
C=C(C)N.C=CC(=C)C → C=CC(C)(C)CC(=C)N: 39.5 ± 0.6
C=C/C=C/CC(=O)O.c1c[nH]cn1 → C=C[C@@H](/C=C/C(=O)O)[C@@H]1CN=CN1: 40.4 ± 0.9
CC(C)=NCN.CC/C(F)=C\Cl → CCC(F)(CCl)NCN=C(C)C: 41.3 ± 0.8
C=C/C=C/N.c1cc[nH]c1 → C/C=C/[C@@H](N)[C@@H]1C=CN=C1: 41.4 ± 0.7
C/C=C/NC(C)=O.c1c[nH]cn1 → C=C[C@@H](NC(C)=O)[C@@H]1CN=CN1: 47.5 ± 0.9
C=C/C=C/CO.CS → C=CC(CCO)[SH+][CH2-]: 47.6 ± 0.6
C=C(C)C(C)(C)C.F → CC(CF)C(C)(C)C: 51.2 ± 0.6
C=C(C)CF.NO → CC(CF)CON: 54.2 ± 0.5
C=C(C)S(C)=O.N → CS(=O)C(C)(C)N: 58.2 ± 0.5
C#N.C=C/C=C/N(C)C → CN(C)C/C=C/CC#N: 59.9 ± 0.6
C=C(N)SC=O.OC1(F)CCN1 → N[C@@H](CO[C@@]1(F)CCN1)SC=O: 63.6 ± 0.8